[1,3] hydrogen shift, calculated barrier (gas phase, electronic energies; closed-shell steps only; from a machine-learned potential)

(barrier; kcal/mol)
CC([OH2+])S | CC(O)[SH2+] | 19.9 ± 0.3
CN1SC(OC#CN)N1S | C[NH+]1SC(OC#CN)N1[S-] | 26.7 ± 0.7
C=C(Cl)C(N)(S)/C(C)=C\C | C=C(Cl)C([NH3+])([S-])/C(C)=C\C | 30.6 ± 0.7
O=CSC(CF)C(O)=S | O=CSC(CF)C(=O)S | 32.9 ± 0.6
COC(=S)NC(C)C | CO/C(S)=N\C(C)C | 41.7 ± 0.6
C=C=C(NC)OC(N)C(=O)Cl | C=C/C(=N/C)OC(N)C(=O)Cl | 49.9 ± 0.8
CC1CN=C(NN)OC1 | CC1CN/C(=N/N)OC1 | 51.8 ± 0.6
C=CNF | C/C=N/F | 53.6 ± 0.3
OC1CC/C1=C(/F)S | O[C@H]1CC[C@H]1C(F)=S | 54.0 ± 0.6
N#CCC(=S)P(O)Cl | N#C/C=C(/S)P(O)Cl | 58.0 ± 0.6
CC(F)/C(O)=C(\O)C=O | C[C@H](F)C(=O)[C@@H](O)C=O | 58.8 ± 0.6
C#CC1(C)NSCC=C1O | C#CC1(C)NSCCC1=O | 59.0 ± 0.7
O=NC1CN=CCS1 | O/N=C1\CN=CCS1 | 60.3 ± 0.6
O=c1occ(O)o1 | O=C1COC(=O)O1 | 62.1 ± 0.3
C=CC(=[NH2+])OCOC | C=CC(=N)[OH+]COC | 62.9 ± 0.6
C=C(/C=C(/C)O)CN=N | C=C(/C=C(/C)O)/C=N/N | 64.8 ± 0.6
NC1=CC(O)C(=S)CC1 | N=C1CCC(=S)C(O)C1 | 65.6 ± 0.6
OCC(=CF)CO | O/C=C(\CO)CF | 69.4 ± 0.5
CCNC1=NC1C(C)=O | CCNC1=NC/1=C(\C)O | 70.1 ± 0.6
CC(Cl)C/C=C\N | CC(Cl)CCC=N | 70.3 ± 0.5
NC1=C([SiH3])C=NC1 | N=C1CN=CC1[SiH3] | 71.1 ± 0.5
[NH2+]=C1C=CC(=CC2CC2)C=C1 | Nc1ccc(CC2[CH+]C2)cc1 | 72.1 ± 0.8
C=C(N)C(/C=C/N)C(N)=O | C=C(N)/C(=C/CN)C(N)=O | 74.4 ± 0.7
CSC(S)(NN)C(C)=O | C=C(O)C(S)(NN)SC | 74.4 ± 0.6
O=C=CC1CC1 | O=CC=C1CC1 | 77.1 ± 0.3